Reactions found by calculation (gas phase, electronic energies; reactants and products apart)

reactant: C/[N:2]=[CH:1]/CCO.C[N+](=[CH2:3])[O-:4]
product: CN1[CH2:3][N:2](C)[CH:1](CCO)[O:4]1
bonds: formed C1–O4, N2–C3
barrier: 14 ± 1 kcal/mol
reaction energy: -21 ± 1 kcal/mol

reactant: C/[N:2]=[CH:1]/CC[OH:3].C[N+](=[CH2:4])[O-:5]
product: CN1[CH2:4][O:3]CC[CH:1]([NH:2]C)[O:5]1
bonds: broken O3–H6; formed C1–O5, N2–H6, O3–C4
barrier: 27 ± 1 kcal/mol
reaction energy: -18 ± 1 kcal/mol

reactant: C/N=C\C[NH2:1].C[N+](=[CH2:2])[O-:3]
product: C/N=C\C[NH:1][CH2:2]N(C)[OH:3]
bonds: broken N1–H4; formed N1–C2, H4–O3
barrier: 24 ± 1 kcal/mol
reaction energy: -16 ± 1 kcal/mol

reactant: C/N=C\[CH2:1][NH2:2].C[N+](=[CH2:3])[O-:4]
product: C/N=C\[CH2:1][O:4]N(C)[CH:3].[NH3:2]
bonds: broken C1–N2, C3–H5; formed C1–O4, N2–H5
barrier: 88 ± 2 kcal/mol
reaction energy: 29 ± 1 kcal/mol

reactant: C/N=C/[CH:1]1CCC1.C[N+](=[CH2:2])[O-:3]
product: C/N=C/[C:1]1([CH2:2]N(C)[OH:3])CCC1
bonds: broken C1–H4; formed C1–C2, H4–O3
barrier: 44 ± 1 kcal/mol
reaction energy: -23 ± 1 kcal/mol

reactant: C/[N:2]=[CH:1]/C1CCC1.C=[N+:3]([O-])[CH3:4]
product: C=[N+:3]([O-])[CH:1](C1CCC1)[N:2](C)[CH3:4]
bonds: broken N3–C4; formed C1–N3, N2–C4
barrier: 71 ± 1 kcal/mol
reaction energy: -15 ± 1 kcal/mol

reactant: C/N=[CH:1]\F.C[N+](=[CH2:2])[O-:3]
product: C/N=[C:1](\F)[CH2:2]N(C)[OH:3]
bonds: broken C1–H4; formed C1–C2, H4–O3
barrier: 32 ± 1 kcal/mol
reaction energy: -25 ± 1 kcal/mol

reactant: C[N+](=[CH2:3])[O-:4].FC(F)(F)OC[N:2]=[CH2:1]
product: CN1[CH2:3][N:2](COC(F)(F)F)[CH2:1][O:4]1
bonds: formed C1–O4, N2–C3
barrier: 11 ± 1 kcal/mol
reaction energy: -24 ± 1 kcal/mol

reactant: CC(=O)NC[N:2]=[CH2:1].C[N+](=[CH2:3])[O-:4]
product: CC(=O)NC[N:2]1[CH2:1][O:4]N(C)[CH2:3]1
bonds: formed C1–O4, N2–C3
barrier: 11 ± 1 kcal/mol
reaction energy: -23 ± 1 kcal/mol